Computed reactions and their energies (gas phase, no zero-point energy; reactants and products apart; closed-shell steps only; machine-learned potential, ±0.6 kcal/mol)

# C=C(N)C(=O)S.CB(P)OC=S

| product | reaction energy (kcal/mol) |
|---|---|
| CB(P)OCSCC(=N)C(=O)S | -16.0 |
| C=C(N)C(=S)OSCOB(C)P | 6.4 |

* * *

# CS[C@H](NN)[C@H](C)O

| product | reaction energy (kcal/mol) |
|---|---|
| CSC(=N)C(C)O.N | -15.7 |
| C=CC(NN)SC.O | 18.6 |
| C/C=C(/NN)SC.O | 13.6 |
| CS[C-]([NH2+]N)C(C)O | 47.0 |
| CS[C@@H](O)[C@@H](C)NN | 2.9 |

* * *

# C=C[C@]1(Br)C[C@@H](OC)[C@H]1F

| product | reaction energy (kcal/mol) |
|---|---|
| CO[C@@H]1C/C(=C\CBr)[C@@H]1F | -0.2 |
| CO[C@@H]1CC(Br)=CC[C@H]1F | -28.3 |

* * *

# NC(S)C(=O)C=C=S

| product | reaction energy (kcal/mol) |
|---|---|
| [NH3+]C([S-])C(=O)C=C=S | 16.4 |
| N[C@H]1S[C@]1(O)C=C=S | 12.3 |
| NC1SC(=S)CC1=O | -21.7 |
| N[C@H]1S[C@@H](C=S)C1=O | 0.3 |
| NC(S)C(O)=C=C=S | 17.0 |